Computed reactions and their energies (gas phase, electronic energies; relative to the pair in contact; products in contact; machine-learned potential, ±0.5 kcal/mol)

Start: CC#[O+].O/C=C/OC(F)(F)F

| product | reaction energy (kcal/mol) |
|---|---|
| CC(=[OH+])O/C=C/OC(F)(F)F | -18 |
| C=C=O.OC/C=[O+]/C(F)(F)F | 20 |

Start: CC#[O+].O/C=C\Br

| product | reaction energy (kcal/mol) |
|---|---|
| CC(=O)C(Br)C=[OH+] | -6 |
| C=C=O.[OH+]=CCBr | 9 |
| CC(=[OH+])O/C=C\Br | -16 |
| C/C(O)=[O+]/C=C\Br | -17 |
| C/C(Br)=[O+]/C=C\O | 0 |